Calculated reaction energies (electronic energies, gas phase; products apart; from a machine-learned potential, ±0.04 eV)

{"reactant": "[N-]=[N+]=N/C=C/c1ccc(F)cc1", "reactions_ev": [{"product": "Fc1ccc(C2C=NN=N2)cc1", "reaction_energy": -0.15, "type": "ring closure (ring of 5)"}, {"product": "Fc1ccc(C2C=N2)cc1.N#N", "reaction_energy": -1.1, "type": "loss of nitrogen"}, {"product": "C#Cc1ccc(F)cc1.[N-]=[N+]=N", "reaction_energy": 1.45}, {"product": "Fc1ccc([C@@H]2[C@H]3N=NN32)cc1", "reaction_energy": 1.81}]}